Calculated reactions, lowest barriers found (gas phase, no zero-point energy; relative to separate molecules; machine-learned potential)

**C=C[C@@]12C[C@@H]1N2.C[C@H](N)[C@H](C)P**
* C[C@H](N)[C@H](C)PCC[C@@]12C[C@H]1N2, ΔE = -1.02 ± 0.04 eV, barrier 2.03 ± 0.04 eV


**C=CC(=C)SN.CCC(F)S**
* C/C=C(\CC(F)(S)CC)SN, ΔE = -1.11 ± 0.03 eV, barrier 2.28 ± 0.09 eV
* C/C=C(\C[C@@H](C)[C@@H](F)S)SN, ΔE = -1.03 ± 0.03 eV, barrier 2.50 ± 0.09 eV
* C=C[C@@H](C[C@@](F)(S)CC)SN, ΔE = -0.89 ± 0.03 eV, barrier 3.56 ± 0.03 eV